[1,2] hydrogen shift, calculated (electronic energies, gas phase; closed-shell steps only; from a machine-learned potential, ±2 kJ/mol)

barrier, reaction energy in kJ/mol
- CC(C)N1C=CN1 → CC(C)[N+]1=CC[N-]1: 175, +51
- C=C1C=NB[C@@]2(F)CN=N[C@H]12 → C=C1C=NB[C@@]2(F)C=[NH+][N-][C@H]12: 278, +74
- [OH+]=C1CN2C[BH-]12 → OC1=C[NH+]2C[BH-]12: 245, -9
- C/N=N/C(F)=S → C=[NH+]/N=C(\F)[S-]: 236, +4
- CC(C)N1C=CN1 → CC(C)N1C[C]N1: 251, +119
- CNC#CC(O)C#CBr → CNC#C/C(O)=C/[C]Br: 238, +14
- CC1=NC[C@@H](Cl)[C@H]1C → CC1=[NH+][CH-][C@@H](Cl)[C@H]1C: 312, +144
- CC1=C(C)C(Cl)C(=O)N1 → CC1=[NH+]C([O-])=C(Cl)C1C: 232, +137
- O=NC#CCCCl → [O-][N+]#C/C=C\CCl: 174, -130
- [OH+]=C1CN2C[BH-]12 → OC1C=[N+]2C[BH-]12: 213, +177